Computed reactant, transition state and product (gas phase, electronic energies; from a machine-learned potential, ±0.6 kcal/mol)

CS(=O)(=O)CC(O)O → C=S(C)(=O)O.O=CO (loss of formic acid)

Start (Å)
C -1.39 0.16 1.02
O -0.73 0.71 2.12
O -2.30 -0.77 1.51
C -0.41 -0.54 0.07
S 0.62 0.66 -0.74
C 1.81 -0.30 -1.62
O -0.18 1.36 -1.70
O 1.31 1.39 0.28
H -1.96 0.90 0.47
H 0.05 1.19 1.80
H -1.91 -1.14 2.31
H -0.96 -1.08 -0.69
H 0.23 -1.22 0.64
H 1.30 -0.93 -2.34
H 2.45 0.42 -2.13
H 2.39 -0.89 -0.91

Saddle point (Å), 43.5 kcal/mol above the start
C -1.56 0.40 1.37
O -0.61 0.88 2.04
O -2.37 -0.51 1.92
C -0.49 -0.81 -0.14
S 0.49 0.34 -0.82
C 1.96 -0.21 -1.63
O -0.23 1.18 -1.73
O 1.14 1.07 0.37
H -2.06 0.95 0.57
H 0.41 1.11 1.16
H -1.93 -0.82 2.72
H -1.16 -1.25 -0.86
H 0.04 -1.50 0.51
H 1.64 -0.74 -2.53
H 2.54 0.67 -1.89
H 2.51 -0.86 -0.96

Product (Å), +34.7 kcal/mol from the start
C -1.84 0.66 1.68
O -0.76 0.79 2.22
O -2.99 0.82 2.30
C -0.10 -1.49 -0.46
S 0.57 -0.07 -0.83
C 2.05 -0.02 -1.81
O -0.34 0.87 -1.42
O 1.27 0.44 0.48
H -1.97 0.38 0.63
H 0.58 0.51 1.19
H -2.79 1.06 3.22
H -0.82 -1.84 -1.18
H 0.51 -2.18 0.10
H 1.76 -0.35 -2.80
H 2.43 1.00 -1.83
H 2.78 -0.69 -1.37

Changing bonds at start, saddle and product (Å; atoms numbered as listed): C1-C4 1.54, 2.22, 3.49; O2-H10 0.97, 1.37, 1.71; O8-H10 1.98, 1.08, 0.99